Calculated reactions, lowest barriers found (gas phase, no zero-point energy; relative to separate molecules; products apart, ions in contact)

Start: CCC(F)C=O.NCCNN

| product | barrier (kJ/mol) | reaction energy (kJ/mol) |
|---|---|---|
| CC[C@@H](F)[C@@H](O)N(N)CCN | 117 ± 3 | -67 ± 3 |
| CC[C@@H](F)[C@H](O)N(N)CCN | 119 ± 3 | -72 ± 3 |

Start: COC(=S)C(C)(N)N

| product | barrier (kJ/mol) | reaction energy (kJ/mol) |
|---|---|---|
| CSC(=O)C(C)(N)N | 210 ± 2 | -60 ± 2 |
| CO[C@@]1(S)N[C@]1(C)N | 226 ± 2 | 108 ± 2 |
| COC(=S)C(C)=N.N | 240 ± 2 | 50 ± 2 |
| C=C(N)C(=S)OC.N | 285 ± 2 | 57 ± 2 |
| C=O.CC(N)(N)C=S | 322 ± 2 | 117 ± 2 |

Start: CC1=CSC1

| product | barrier (kJ/mol) | reaction energy (kJ/mol) |
|---|---|---|
| C=C(C)C=S | 121 ± 2 | -22 ± 2 |

Start: C#CN(C)CN.ONC(O)CF

| product | barrier (kJ/mol) | reaction energy (kJ/mol) |
|---|---|---|
| C=C(ONC(O)CF)N(C)CN | 143 ± 4 | -142 ± 4 |
| C=C=[N+](C)CN.O[N-]C(O)CF | 182 ± 9 | 137 ± 9 |